Calculated relative energies of isomers, kJ/mol (gas phase, no zero-point energy; best shapes found; from a machine-learned potential)

CSCOC=[OH+]  0
C/[S+]=C/OCO  4 ± 2
C[S+]1COCO1  62 ± 2
C=[S+]COCO  89 ± 2
CSC[OH+]C=O  123 ± 2

C=C(C)C1(CC)COC(=N)O1  0
CC/C(CO)=C(\C)CN=C=O  0
C=C(C)C(CC)(CO)OC#N  87 ± 3

FC(F)(F)c1ccc(CN=C=S)cc1  0
C=C1C=CC(C(F)(F)F)=CC1SC#N  130 ± 4
FC(F)(F)C1=C[C@H]2C(=S)N=C[C@@H]2C=C1  160 ± 4

CO/N=C/C1(C)CS1  0
CON/C=C(/C)C=S  26 ± 2
CON=C=C(C)CS  82 ± 2

C=CC1(CC)COCN1  0
C=C/C(=C\C)COCN  34 ± 3
CC1CC=C1COCN  73 ± 3
C/C=C1/[C@H](C)[C@H]1OCN  110 ± 3

CCC1=NCCC12NCCS2  0
C=CC1(C(=N)CC)NCCS1  64 ± 3
CCC1=N[C@H](C)[C@]12NCCS2  84 ± 3
C=CC(N=C)(SC)C(=N)CC  150 ± 3
C=[C-]C1(C(=N)CC)[NH2+]CCS1  378 ± 3